Substituent effects on [R]c1ccco1 with methanethiol (addition), computed (gas phase, no zero-point energy; relative to separate molecules; closed-shell steps only; lowest routes found; from a machine-learned potential, ±3 kJ/mol)

R = oxiranyl: CS.c1coc(C2CO2)c1 → SC[C@H]1C=C[C@H]([C@H]2CO2)O1

| R | barrier (kJ/mol) | reaction energy (kJ/mol) |
|---|---|---|
| hydroxy | 270 | -42 |
| H | 272 | -19 |
| oxiranyl | 275 | -20 |
| 2-furyl | 280 | -6 |
| propynyl | 285 | -1 |
| dihydroxyboryl | 291 | +2 |
| silyl | 303 | +1 |